Substituent effects on [R]C=NO ([1,2] hydrogen shift), computed (gas phase, no zero-point energy; closed-shell steps only; lowest routes found; machine-learned potential, ±0.5 kcal/mol)

R = chloro: O/N=C\Cl → ON[C]Cl

barrier, reaction energy (kcal/mol)
- cyano  77  34
- 4-aminophenyl  75  39
- 2-hydroxyethyl  78  37
- 4-pyridyl  78  38
- amino  66  30
- chloro  72  33
- fluoro  71  32
- 2-thienyl  74  38
- formyl  77  35
- trifluoromethyl  79  37
- carboxy  74  31
- dimethylamino  64  29
- hydroxy  71  33
- fluoromethyl  76  35
- H  79  41
- methoxycarbonyl  78  37
- 4-methylphenyl  76  39
- 4-cyanophenyl  77  38